Computed reactions and their energies (gas phase, electronic energies; relative to separate molecules; products apart, ions in contact; closed-shell steps only; machine-learned potential)

{"reactant": "NCSCS", "reactions_kcal_mol": [{"product": "C=S.NCS", "reaction_energy": 25.5, "error": 0.4}, {"product": "CN.S=CS", "reaction_energy": 17.8, "error": 0.4, "type": "loss of methylamine"}, {"product": "[S-]C[NH2+]CS", "reaction_energy": 27.4, "error": 0.4, "type": "[1,3] shift of a group"}]}


{"reactant": "COOC[Cl+]C(C)(C)C", "reactions_kcal_mol": [{"product": "C=O.CC(C)(C)[Cl+]CO", "reaction_energy": -60.0, "error": 0.6, "type": "loss of formaldehyde"}, {"product": "C.CO.C[C+](C)Cl.[C-]#[O+]", "reaction_energy": -42.3, "error": 0.6}]}


{"reactant": "CCCC(C)(N)NO", "reactions_kcal_mol": [{"product": "CCC/C(C)=N/O.N", "reaction_energy": 2.5, "error": 0.6, "type": "loss of ammonia"}, {"product": "CCCC(C)=N.NO", "reaction_energy": 17.2, "error": 0.6}, {"product": "CCCNC(C)=N.O", "reaction_energy": -29.9, "error": 0.6, "type": "loss of water"}, {"product": "CC[C@H]1N[C@]1(C)N.O", "reaction_energy": -9.3, "error": 0.6, "type": "loss of water"}, {"product": "C=C(CCC)NO.N", "reaction_energy": 18.3, "error": 0.6, "type": "loss of ammonia"}, {"product": "CCCC(C)(O)NN", "reaction_energy": -13.8, "error": 0.6}]}


{"reactant": "C[C@H]1[C@H](C)O[C@H]1N=O", "reactions_kcal_mol": [{"product": "C=CC(C)O/C=N/O", "reaction_energy": -15.2, "error": 0.6}, {"product": "C/C=C/C.O=CN=O", "reaction_energy": 12.9, "error": 2.1, "type": "retro-[2+2] cycloaddition"}, {"product": "C[C@@H]1O/C(=N/O)[C@H]1C", "reaction_energy": -21.2, "error": 0.6, "type": "[1,3] hydrogen shift"}]}


{"reactant": "CC(F)(S)CF.N=C=NC=O", "reactions_kcal_mol": [{"product": "CC(F)(CF)SC(=N)/N=C\\O", "reaction_energy": -21.1, "error": 0.8, "type": "addition"}, {"product": "N=C(CC(F)(S)CF)/N=C\\O", "reaction_energy": -19.7, "error": 0.8, "type": "addition"}, {"product": "C[C@](F)(S)[C@H](F)O/C=N\\C=N", "reaction_energy": -4.4, "error": 0.8, "type": "addition"}, {"product": "C[C@](F)(S)[C@H](F)/C(N)=N\\C=O", "reaction_energy": -26.3, "error": 0.8, "type": "addition"}, {"product": "N=C=N[C@H](O)C[C@](F)(S)CF", "reaction_energy": -7.9, "error": 0.8, "type": "addition"}]}


{"reactant": "C=C(CS)N1OC1=C", "reactions_kcal_mol": [{"product": "C=C(CS)N1CC1=O", "reaction_energy": -43.5, "error": 0.6, "type": "[1,3] shift of a group"}, {"product": "O=C1CCC(CS)=N1", "reaction_energy": -92.0, "error": 0.6, "type": "[3,3] sigmatropic shift"}, {"product": "C=C=O.SCC1=NC1", "reaction_energy": -17.4, "error": 0.6, "type": "loss of ketene"}]}